Computed barriers and reaction energies (gas phase, electronic energies; reactants and products apart; closed-shell steps only; machine-learned potential)

C[SiH2]C[C@@:1]12S[C@@H:4]1C=N[CH2:3][O:2]2 → C[SiH2]C[C:1](S/[CH:4]=C\N=[CH2:3])=[O:2] (rearrangement): broken C1–C4, O2–C3; activation energy 162 ± 3 kJ/mol   energy change -7 ± 3 kJ/mol

C[SiH2]C[C@@]12O[CH2:1]N=C[C@@H:2]1[S:3]2 → C[SiH2]CC1([SH:3])O[CH:1]=NC=[CH:2]1 (rearrangement): broken C1–H4, C2–S3; formed S3–H4; activation energy 173 ± 3 kJ/mol   energy change -18 ± 3 kJ/mol

C[SiH2]C[C@:1]12OCN=C[C@H:2]1[S:3]2 → C[SiH2]C[CH:1]1OCN=C[C:2]1=[S:3] (rearrangement): broken C1–S3, C2–H4; formed C1–H4; activation energy 177 ± 3 kJ/mol   energy change 8 ± 3 kJ/mol

C[SiH2][CH2:1][C@:2]12OCN=C[C@H]1[S:3]2 → C[SiH2]/[CH:1]=[C:2]1\OCN=CC1[SH:3] (rearrangement): broken C1–H4, C2–S3; formed S3–H4; activation energy 179 ± 3 kJ/mol   energy change 20 ± 3 kJ/mol

C[CH:1]1[O:2][CH2:3]/[C:4]1=C(/F)NN → C[CH:1]=[O:2].NNC(F)=[C:4]=[CH2:3] (retro-[2+2] cycloaddition): broken C1–C4, O2–C3; activation energy 201 ± 9 kJ/mol   energy change 78 ± 3 kJ/mol

CC1OC/[C:1]1=C(/F)[NH:2]N → C[C@H]1OC[C@@H:1]1/C(F)=[N:2]/N ([1,3] hydrogen shift): broken N2–H3; formed C1–H3; activation energy 237 ± 3 kJ/mol   energy change -78 ± 3 kJ/mol

C[C@H:2](C=[CH2:1])[N:3](C)[C@H:4](C)Br → C/[CH:2]=C/[CH3:1].C/[N:3]=[C:4](\C)Br (fragmentation): broken C2–N3, C4–H5; formed C1–H5; activation energy 217 ± 3 kJ/mol   energy change 66 ± 3 kJ/mol

C[C@H](Br)[N:3]([C@H:2](C)C=[CH2:1])[CH3:4] → C/[CH:2]=C/[CH3:1].CC(Br)[N:3]=[CH2:4] (fragmentation): broken C2–N3, C4–H5; formed C1–H5; activation energy 235 ± 3 kJ/mol   energy change 64 ± 3 kJ/mol

CC(P)C1=[S+:2][BH2-:1]1.NSC(N)[CH:4]=[CH2:3] → CC(P)C1=[BH-:1][S+:2]1[CH2:3][CH2:4]C(N)SN (addition): broken B1–H5; formed S2–C3, H5–C4; activation energy 81 ± 4 kJ/mol   energy change -61 ± 4 kJ/mol

C=CC(N)S[NH2:3].CC(P)[C:2]1=[S+][BH2-:1]1 → C=CC(N)S[NH2+:3][BH-:1]1S[CH:2]1C(C)P (addition): broken B1–H4; formed B1–N3, C2–H4; activation energy 120 ± 4 kJ/mol   energy change -181 ± 4 kJ/mol

C=CC(N)S[NH2:3].CC(P)[C:2]1=[S+][BH2-:1]1 → C=C[C@@H](N)S[NH:3][BH2-:1]/[S+]=[CH:2]/[C@@H](C)P (two become one): broken B1–C2, N3–H4; formed B1–N3, C2–H4; activation energy 164 ± 4 kJ/mol   energy change -95 ± 4 kJ/mol

CC[C:1]1(CC)[CH2:2][O:3][C:4]1=O → CC[C:1](CC)=[CH2:2].O=[C:4]=[O:3] (retro-[2+2] cycloaddition): broken C1–C4, C2–O3; activation energy 183 ± 2 kJ/mol   energy change -52 ± 2 kJ/mol

CC[C:1]1(CC)[CH2:2][O:3][C:4]1=O → CC[C:1](CC)=[C:4]=O.[CH2:2]=[O:3] (retro-[2+2] cycloaddition): broken C1–C2, O3–C4; activation energy 262 ± 2 kJ/mol   energy change 162 ± 2 kJ/mol

CC[C:3]1([CH2:2][CH3:1])COC1=[O:4] → CC[C:3]1=C([OH:4])OC1.[CH2:1]=[CH2:2] (loss of ethylene): broken C1–H5, C2–C3; formed O4–H5; activation energy 327 ± 2 kJ/mol   energy change 254 ± 2 kJ/mol

CC[C:1]1(CC)C[O:2][C:3]1=O → CC[C:1]1(CC)C[O:2]1.[O+]#[C-:3] (loss of carbon monoxide): broken C1–C3, O2–C3; formed C1–O2; activation energy 354 ± 2 kJ/mol   energy change 111 ± 2 kJ/mol

CCC1(C[CH3:1])CO[C:2]1=[O:3] → CC[C@@]12CO[C@:2]1([OH:3])[CH2:1]C2 (rearrangement): broken C1–H4; formed C1–C2, O3–H4; activation energy 396 ± 2 kJ/mol   energy change 125 ± 2 kJ/mol

CC[C:2]1([CH2:1]C)C[O:3][C:4]1=O → CC[C:2](C[O:3][CH2:1]C)=[C:4]=O (rearrangement): broken C1–C2, O3–C4; formed C1–O3; activation energy 436 ± 2 kJ/mol   energy change 110 ± 2 kJ/mol

CC(=C1CC=C(S)C1=[CH2:1])[CH3:2] → CC(C1=C([CH3:1])C(S)=CC1)=[CH2:2] ([1,5] hydrogen shift): broken C2–H3; formed C1–H3; activation energy 155 ± 3 kJ/mol   energy change -5 ± 3 kJ/mol

C=C1C(S)=CC[C:1]1=[C:2](C)[CH3:3] → C=C1C(S)=CC[C@@:1]12[C@H:2](C)[CH2:3]2 (rearrangement): broken C3–H4; formed C1–C3, C2–H4; activation energy 294 ± 3 kJ/mol   energy change 36 ± 3 kJ/mol

CC(C)=C1C(=[CH2:1])C(S)=C[CH2:2]1 → CC(C)=C1C([CH3:1])=C(S)C=[CH:2]1 ([1,5] hydrogen shift): broken C2–H3; formed C1–H3; activation energy 320 ± 3 kJ/mol   energy change -16 ± 3 kJ/mol

CC(=[C:3]1CC=C(S)[C:2]1=[CH2:1])[CH3:4] → CC([C@@:3]12CC=C(S)[C@@H:2]1[CH2:1]2)=[CH2:4] (rearrangement): broken C4–H5; formed C1–C3, C2–H5; activation energy 341 ± 9 kJ/mol   energy change 51 ± 3 kJ/mol

C=[C:1]([NH2:2])[C:3](C)=C=[C:4](CO)OC → C=[C:1]=[NH:2].CO[CH:4](C#[C:3]C)CO (fragmentation): broken C1–C3, N2–H5; formed C4–H5; activation energy 308 ± 3 kJ/mol   energy change 151 ± 3 kJ/mol

C[C:1]1=N[O:2][NH:3][CH2:4]1 → C[CH:1](N=[O:2])[CH:4]=[NH:3] (rearrangement): broken O2–N3, C4–H5; formed C1–H5; activation energy 227 ± 2 kJ/mol   energy change -17 ± 2 kJ/mol

CC1=N[O:1][NH:2][CH2:3]1 → C/C(N=[O:1])=[CH:3]/[NH2:2] (rearrangement): broken O1–N2, C3–H4; formed N2–H4; activation energy 242 ± 2 kJ/mol   energy change -65 ± 2 kJ/mol